Calculated reactions, lowest barriers found (electronic energies, gas phase; relative to the pair in contact; ±0.6 kcal/mol)

product, reaction energy, barrier (kcal/mol)

**CO.[O-]/C(Cl)=C\C1CO1**
COCC([O-])CC(=O)Cl	0.6	48.7